Loss of hydrogen cyanide, calculated barrier and reaction energy (electronic energies, gas phase; products apart; closed-shell steps only; ±0.7 kcal/mol)

(barrier, reaction energy; kcal/mol)
CC1=C(N)N=NCC1(Cl)C=N>>C#N.CC1=C(Cl)CN=NC1N  50.4  15.1
C=NC(Cl)(C#N)C(=O)OC>>C#N.C#[N+]/C(Cl)=C(/[O-])OC  62.4  51.6
C=NC(Cl)(C#N)C(=O)OC>>C#N.CO/C(O)=C(\Cl)C#N  56.0  20.4
C=NC1C=C1N=O>>C#N.O=NC1C=C1  42.0  -5.7
C=NOCN(O)SCC>>C#N.CCSN(O)CO  57.8  -26.2
CNC(C)(C)C=N>>C#N.CNC(C)C  98.5  10.1
CNCC/C(F)=C(\S)C=N>>C#N.CNCC/C(F)=C/S  81.5  13.9
C=NC(Cl)(C#N)C(=O)OC>>C#N.COC(=O)C(Cl)=C=N  52.7  18.6